Isomers by computed energy, kcal/mol (gas phase, electronic energies; best shapes found; ±0.7 kcal/mol)

Pn1ccnc1 < C=C=N/C=N/P < PN1[CH-][N+]#CC1 < PN1[C]N[C]C1
0, 44, 70, 75

CN[SiH2]C=O < COC1N[SiH2]1 < CO/C=[NH+]/[SiH2-]
0, 30, 37

C[C@@H]1[C@H](N)C=CC1(C)C < CCC(C)(C)/C=C\C=N ≈ C=CC(C)(C)C(C)C=N < C[C@@H]1[C@@H](/C=C\N)C1(C)C
0, 14, 14, 18

CN[C@@H]1C/C(=C(\C)Br)[C@@H](C)O1 < CNCC/C(C(C)=O)=C(\C)Br < C=NCC/C(=C(\C)Br)C(C)O < C[C@@H](Br)[C@@]12CCN(C1)O[C@@H]2C < C/C(Br)=C1\CCN(C)OC1C < C=C[C@@]1(Br)CCN(C)O[C@@H]1C
0, 4, 9, 22, 32, 34

C=C1C=C(C)CC1(O)OC < C#C[C@@]1(OC)C[C@H](C)CO1 < C#CC(O)(CC(=C)C)OC
0, 31, 38

CN(C)C(O)(C=C=O)N=O < CN(C)C1(O)C(=C=O)N1O < C[NH+](C)C(O)(C#C[O-])N=O < CN(C)C(O)(C#CO)N=O ≈ CN(C)C(O)(C#C[O-])[NH+]=O < CN(C)[C@@]1(O)N2O[C@@]21[C]O
0, 23, 31, 35, 35, 73